Computed reactions, easiest found (gas phase, electronic energies; reactants and products apart; closed-shell steps only; from a machine-learned potential)

{
 "reactant": "N[C@@H]1N/C(=C\\Cl)[C@H]1N",
 "reactions_kj_mol": [
  {
   "product": "N=CC(N)C(=N)CCl",
   "barrier": 144,
   "reaction_energy": -42,
   "error": 2
  },
  {
   "product": "N=CN/C(=C\\N)CCl",
   "barrier": 225,
   "reaction_energy": -66,
   "error": 2
  },
  {
   "product": "N.NC1C=N/C1=C\\Cl",
   "barrier": 240,
   "reaction_energy": 105,
   "error": 2,
   "type": "loss of ammonia"
  },
  {
   "product": "N[C@@H]1N[C@@]2(CCl)N[C@@H]12",
   "barrier": 276,
   "reaction_energy": 76,
   "error": 2
  }
 ]
}

---

{
 "reactant": "C[BH2-]/[O+]=C(/C)OC(=O)CCC#N",
 "reactions_kj_mol": [
  {
   "product": "BC.COC(=O)CCC#N.[C-]#[O+]",
   "barrier": 428,
   "reaction_energy": 98,
   "error": 4
  }
 ]
}

---

{
 "reactant": "Cn1[nH]n(F)occ1N.O=CC(F)CO",
 "reactions_kj_mol": [
  {
   "product": "CN1NN(F)O[C@@H]([C@@H](O)[C@H](F)CO)C1=N",
   "barrier": 48,
   "reaction_energy": -166,
   "error": 4,
   "type": "addition"
  }
 ]
}

---

{
 "reactant": "[BH2-]=C1C[NH+]=C1S.[C]1COC=N1",
 "reactions_kj_mol": [
  {
   "product": "B[C@@]12CN[C@]1(S)[C@@]21COC=N1",
   "barrier": -33,
   "reaction_energy": -293,
   "error": 3,
   "type": "[2+1] cycloaddition"
  }
 ]
}

---

{
 "reactant": "F[C@@H](Cl)[C@@H]1CCCO1",
 "reactions_kj_mol": [
  {
   "product": "Cl.F/C=C1/CCCO1",
   "barrier": 271,
   "reaction_energy": 81,
   "error": 2,
   "type": "loss of hydrogen chloride"
  },
  {
   "product": "FCC1(Cl)CCCO1",
   "barrier": 289,
   "reaction_energy": -19,
   "error": 2
  },
  {
   "product": "OCCC/C=C(/F)Cl",
   "barrier": 312,
   "reaction_energy": 58,
   "error": 2
  },
  {
   "product": "F[C@@H]1CCCO[C@@H]1Cl",
   "barrier": 317,
   "reaction_energy": -22,
   "error": 2
  },
  {
   "product": "C=CC[C@H](O)[C@@H](F)Cl",
   "barrier": 354,
   "reaction_energy": 39,
   "error": 2
  },
  {
   "product": "OCC/C=C\\C(F)Cl",
   "barrier": 373,
   "reaction_energy": 52,
   "error": 2
  }
 ]
}

---

{
 "reactant": "CC1(C/C=N\\N)C=COC1",
 "reactions_kj_mol": [
  {
   "product": "C[C@@]12CO[C@@H](C1)[C@@H](N=N)C2",
   "barrier": 196,
   "reaction_energy": -35,
   "error": 3
  },
  {
   "product": "C=CN(N)C1C=C(C)CO1",
   "barrier": 207,
   "reaction_energy": 25,
   "error": 3,
   "type": "[3,3] sigmatropic shift"
  },
  {
   "product": "C=CNN.Cc1ccoc1",
   "barrier": 236,
   "reaction_energy": 53,
   "error": 3
  },
  {
   "product": "CC/C(=C\\C=O)C/C=N\\N",
   "barrier": 314,
   "reaction_energy": -8,
   "error": 3
  },
  {
   "product": "C=[O+][CH-]/C=C(/C)C/C=N\\N",
   "barrier": 332,
   "reaction_energy": 248,
   "error": 9,
   "type": "ring opening"
  }
 ]
}

---

{
 "reactant": "C=C1C=CC(F)N1C(=O)Cl",
 "reactions_kj_mol": [
  {
   "product": "C=C1C=CC=N1.O=C(F)Cl",
   "barrier": 220,
   "reaction_energy": 96,
   "error": 3
  },
  {
   "product": "C#C/C=C\\C(F)/N=C(/O)Cl",
   "barrier": 297,
   "reaction_energy": 199,
   "error": 3
  },
  {
   "product": "C=C=C[C@@H]1OC(Cl)=N[C@@H]1F",
   "barrier": 345,
   "reaction_energy": 168,
   "error": 3,
   "type": "[3,3] sigmatropic shift"
  },
  {
   "product": "C=C1N=C(Cl)OC1/C=C\\F",
   "barrier": 346,
   "reaction_energy": 119,
   "error": 3,
   "type": "[3,3] sigmatropic shift"
  },
  {
   "product": "Cc1ccc(F)n1C(=O)Cl",
   "barrier": 348,
   "reaction_energy": 0,
   "error": 3,
   "type": "[1,5] hydrogen shift"
  }
 ]
}

---

{
 "reactant": "CC1=C(N)C(C)N=C1[SiH3]",
 "reactions_kj_mol": [
  {
   "product": "CC1=NC([SiH3])=C(C)C1N",
   "barrier": 137,
   "reaction_energy": 24,
   "error": 3,
   "type": "[1,5] hydrogen shift"
  },
  {
   "product": "CC1=C([SiH3])N=CC1(C)N",
   "barrier": 194,
   "reaction_energy": 36,
   "error": 3,
   "type": "[1,5] shift of a group"
  },
  {
   "product": "Cc1c(N)cn(C)c1[SiH3]",
   "barrier": 238,
   "reaction_energy": -15,
   "error": 3,
   "type": "[1,5] shift of a group"
  },
  {
   "product": "CC1=C2[SiH2]N2[C@@H](C)[C@H]1N",
   "barrier": 341,
   "reaction_energy": 123,
   "error": 3
  },
  {
   "product": "CC1=C([SiH3])NC(C)C1=N",
   "barrier": 395,
   "reaction_energy": 2,
   "error": 3,
   "type": "[1,5] hydrogen shift"
  }
 ]
}